Lowest calculated barriers found (gas phase, electronic energies; products apart; closed-shell steps only; ±1.8 kJ/mol)

{"reactant": "C=C(OC)[SiH2]N", "reactions_kj_mol": [{"product": "CO/C(C)=[SiH]\\N", "barrier": 291, "reaction_energy": 114, "type": "[1,3] hydrogen shift"}, {"product": "C=C1OC[SiH]1N.[H][H]", "barrier": 334, "reaction_energy": 120, "type": "loss of hydrogen"}]}